Calculated reactions, lowest barriers found (gas phase, no zero-point energy; reactants and products apart; closed-shell steps only; from a machine-learned potential)

CCC(NC)B(C)C

| product | reaction energy (kJ/mol) | barrier (kJ/mol) | kind |
|---|---|---|---|
| C.C=C(NC)B(C)C | 38 ± 2 | 393 ± 9 | loss of methane |

C=C/C(=C/O)N(C)O

| product | reaction energy (kJ/mol) | barrier (kJ/mol) | kind |
|---|---|---|---|
| C=C/C(C=O)=N\C.O | -114 ± 2 | 113 ± 2 | loss of water |
| C=C/C(C=O)=N/C.O | -95 ± 2 | 119 ± 2 | loss of water |
| C=CC(C=O)N(C)O | -4 ± 2 | 222 ± 2 |  |
| C.C=C/C(C=O)=N\O | -13 ± 2 | 264 ± 9 | loss of methane |
| CN1OCC/C1=C/O | -19 ± 2 | 319 ± 9 |  |

CC(=N)SN.C[C@H]1CC[C@H]1P

| product | reaction energy (kJ/mol) | barrier (kJ/mol) | kind |
|---|---|---|---|
| C[C@H]1CC[C@H]1P[C@@](C)(N)SN | -54 ± 3 | 182 ± 3 | addition |

N=C1[C@@H]2NS[C@H]12

| product | reaction energy (kJ/mol) | barrier (kJ/mol) | kind |
|---|---|---|---|
| [NH-]c1c[nH+]sc1 | -109 ± 2 | 19 ± 2 | ring opening |
| N=c1cc[nH]s1 | -249 ± 2 | 158 ± 9 |  |

Br.Nc1ccc(C2CO2)cc1

| product | reaction energy (kJ/mol) | barrier (kJ/mol) | kind |
|---|---|---|---|
| N[C@]1(Br)C=CC([C@@H]2CO2)=CC1 | 45 ± 3 | 94 ± 3 | addition |
| N[C@]1(Br)C=CC([C@H]2CO2)=CC1 | 48 ± 4 | 97 ± 3 | addition |
| N[C@@]1(Br)C=C[C@@H]([C@H]2CO2)C=C1 | 63 ± 3 | 101 ± 3 | addition |
| NC1=C[C@H](Br)[C@@H]([C@@H]2CO2)C=C1 | 53 ± 3 | 119 ± 3 | addition |

C1CC1C1CO1.O

| product | reaction energy (kJ/mol) | barrier (kJ/mol) | kind |
|---|---|---|---|
| OCC(O)C1CC1 | -103 ± 1 | 211 ± 1 |  |
| CC[C@H](O)[C@H]1CO1 | -91 ± 1 | 342 ± 1 |  |

C#CCC1CO1.NN

| product | reaction energy (kJ/mol) | barrier (kJ/mol) | kind |
|---|---|---|---|
| C#CCC(CO)NN | -139 ± 2 | 210 ± 2 |  |

C/C(=C/O)CN.CCOC1=CN1

| product | reaction energy (kJ/mol) | barrier (kJ/mol) | kind |
|---|---|---|---|
| CCOC1=N[C@H]1[C@H](O)[C@H](C)CN | -250 ± 4 | 56 ± 4 | addition |

CC(=O)N[C@H]1O[C@H]1CCO

| product | reaction energy (kJ/mol) | barrier (kJ/mol) | kind |
|---|---|---|---|
| CC(=O)/N=C/C(O)CCO | -35 ± 3 | 167 ± 3 |  |
| CC(=O)NCC(=O)CCO | -116 ± 3 | 169 ± 3 |  |

CP(C)C.FC(F)C1CO1

| product | reaction energy (kJ/mol) | barrier (kJ/mol) | kind |
|---|---|---|---|
| C[PH](C)(C)O/C=C\C(F)F | -49 ± 3 | 237 ± 9 |  |

C=CC=C.Nc1ccc(C2CO2)cc1

| product | reaction energy (kJ/mol) | barrier (kJ/mol) | kind |
|---|---|---|---|
| C=C[C@H]1C[C@@]2(N)C=C[C@]1([C@H]1CO1)C=C2 | 37 ± 4 | 158 ± 4 | [4+2] cycloaddition |
| NC1=C[C@H]2CC=CC[C@@]2([C@@H]2CO2)C=C1 | -31 ± 4 | 166 ± 4 | [4+2] cycloaddition |
| C=C=CC[C@H]1CC(N)=CC=C1[C@@H]1CO1 | 79 ± 4 | 253 ± 4 | addition |

C[Si](C)(C)[C@H]1O[C@@H]1S(C)(=O)=O

| product | reaction energy (kJ/mol) | barrier (kJ/mol) | kind |
|---|---|---|---|
| C[Si](C)(C)C(C=O)S(C)(=O)=O | -121 ± 3 | 221 ± 9 |  |
| C=S(=O)(O)C1OC1[Si](C)(C)C | 192 ± 3 | 268 ± 3 | [1,3] hydrogen shift |
| C[Si](C)(C)C1OC1=S(C)(=O)O | 244 ± 3 | 278 ± 3 | [1,3] hydrogen shift |